[3,3] sigmatropic shift: 12 computed examples (electronic energies, gas phase; closed-shell steps only; machine-learned potential, ±0.7 kcal/mol)

barrier, reaction energy in kcal/mol
C=CCC(=C=C=S)CF | C=CCC(=S)C#CCF | 34.5 | 2.5
C=C(O)C(F)CC(C)=S | C=C(C)SC/C(O)=C\F | 37.8 | 7.7
C#CC(S)(C(=C)C)C(=O)C=C | C#C/C(S)=C(/C)CCC=C=O | 38.0 | -4.1
C=C(F)C(=C)C(C)(C)/N=C/C | C=C=C(F)CC(C)N=C(C)C | 42.8 | 13.5
C=CN(C=O)C(CS)C(=C)C | C/C(=C\CS)CC/C=N/C=O | 44.5 | 4.2
C=CC(O)C(N=C)=C(O)O | O/C=C\CCN=C=C(O)O | 46.2 | 19.4
CC1=CN(NC=N)C(=O)C1 | CC1(NC=N)C=NC(=O)C1 | 48.5 | -15.5
C=CCC1CC(=O)OC1=O | C=CCOC1=CCC(=O)O1 | 53.6 | 32.0
CC1=CN(NC=N)C(=O)C1 | CC1=CN=C(ONC=N)C1 | 59.0 | 31.9
C#CCC1CC(=O)OC1=O | C=C=COC1=CCC(=O)O1 | 60.0 | 35.2
C=CC(=C=O)CC#N | C=C=NCC=C=C=O | 63.2 | 45.5
C=C(C)C1CC(=O)OC1=O | C=C1OCC(C)=CC(=O)O1 | 63.9 | 33.9